Substituent effects on [R]CC#N with methoxide (hydrogen transfer between molecules), calculated (gas phase, electronic energies; relative to the pair in contact; products in contact; lowest routes found; from a machine-learned potential)

R = benzyl: C[O-].N#CCCc1ccccc1 → CO.N#C[CH-]Cc1ccccc1

| R | barrier (kcal/mol) | reaction energy (kcal/mol) |
|---|---|---|
| methyl | 1.4 ± 0.4 | -1.9 ± 0.4 |
| 4-methoxyphenyl | 0.8 ± 0.9 | -12.7 ± 0.9 |
| amino | 6.1 ± 0.4 | +2.8 ± 0.4 |
| isopropyl | 2.5 ± 0.6 | -0.4 ± 0.6 |
| benzyl | 2.7 ± 0.8 | 0.0 ± 0.8 |
| ethyl | 2.2 ± 0.5 | -1.3 ± 0.5 |
| cyanomethyl | 3.8 ± 0.6 | -2.8 ± 0.6 |
| H | 0.4 ± 0.3 | -4.4 ± 0.3 |